Isomers by computed energy, kcal/mol (electronic energies, gas phase; best shapes found; from a machine-learned potential, ±0.7 kcal/mol)

isomer,energy
COC1(OC)C=C(C)CC1,0
CCC(=C=C(C)OC)OC,27
CC#CC(CC)(OC)OC,31

isomer,energy
CCC(S)(CC)CC(=O)Cl,0
CCC(S)(CC)C(=O)CCl,8
CCC1(CC)SC1(O)CCl,12
CCC(S)(CC)/C(O)=C/Cl,14